Computed barriers for different R in [R]C1=CCC1 with methyl vinyl ether (addition) (electronic energies, gas phase; relative to separate molecules; lowest routes found; machine-learned potential)

R = carboxy: C=COC.O=C(O)C1=CCC1 → COCCC1(C(=O)O)C=CC1

barrier, kcal/mol
C1=C(c2ccncc2)CC1.C=COC → COCCC1(c2ccncc2)C=CC1: 43.9 ± 1.0
C1=C(C2CC2)CC1.C=COC → COCCC1(C2CC2)C=CC1: 46.8 ± 0.4
C1=C(C2CCC2)CC1.C=COC → COCCC1(C2CCC2)C=CC1: 41.2 ± 0.5
C=COC.O=C(O)C1=CCC1 → COCCC1(C(=O)O)C=CC1: 40.8 ± 0.5
C=COC.FC1=CCC1 → COCCC1(F)C=CC1: 37.7 ± 0.7